Computed activation energies (gas phase, no zero-point energy; closed-shell steps only)

CC[SiH2][C:4]#C[CH2:3][CH2:2][CH3:1]>>CC[SiH2][CH:4]=C=[CH2:3].[CH2:1]=[CH2:2]
broken C1–H5, C2–C3; formed C4–H5
activation energy 63.0 ± 0.6 kcal/mol

CCC[C:1]#C[SiH2:2][CH2:3][CH3:4]>>CCC[CH:1]=C=[SiH2:2].[CH2:3]=[CH2:4]
broken Si2–C3, C4–H5; formed C1–H5
activation energy 67.7 ± 0.6 kcal/mol

CC[SiH2:4][C:3]#[C:2]CC[CH3:1]>>CC[SiH2:4][C:2]1=[CH:3][CH2:1]CC1
broken C1–H5, C3–Si4; formed C1–C3, C2–Si4, C3–H5
activation energy 83.7 ± 0.6 kcal/mol

CCC[C:1]#[C:2][SiH2]C[CH3:3]>>CCC[C:1]1=[CH:2][SiH2]C[CH2:3]1
broken C3–H4; formed C1–C3, C2–H4
activation energy 83.7 ± 2.1 kcal/mol

CC[CH2:1]C#C[SiH2:2][CH2:3]C>>CC[CH:1]=C=C=[SiH2:2].C[CH3:3]
broken C1–H4, Si2–C3; formed C3–H4
activation energy 88.0 ± 0.6 kcal/mol

C1O[CH:2]([F:1])[CH2:3][SiH2:4]1>>C(O[CH:2]=[CH2:3])[SiH2:4][F:1]
broken F1–C2, C3–Si4; formed F1–Si4
activation energy 32.4 ± 0.4 kcal/mol

C1O[CH:2]([F:1])[CH2:3][SiH2]1>>C1O[CH:2]=[CH:3][SiH2]1.[FH:1]
broken F1–C2, C3–H4; formed F1–H4
activation energy 49.9 ± 0.4 kcal/mol

F[CH:1]1[CH2:2][SiH2]C[O:3]1>>F/[CH:1]=[CH:2]\[SiH2]C[OH:3]
broken C1–O3, C2–H4; formed O3–H4
activation energy 78.0 ± 0.4 kcal/mol

FC1C[SiH2:1]C[O:2]1>>FC1C[SiH-:1]C[OH+:2]1
broken Si1–H3; formed O2–H3
activation energy 78.3 ± 0.4 kcal/mol